COC(=O)/C=C/SC with 11 partners: lowest computed barriers found (electronic energies, gas phase; relative to separate molecules; machine-learned potential, ±0.7 kcal/mol)

| partner | products | barrier (kcal/mol) | reaction energy (kcal/mol) |
|---|---|---|---|
| hydroxyborane | CO/C(=C/CSC)OBO | 13.9 | -32.0 |
| 1-methoxybutadiene | COC(=O)[C@H]1[C@@H](OC)C=CC[C@@H]1SC | 20.8 | -33.3 |
| hydrogen fluoride | CO/C(O)=C/C(F)SC | 25.1 | 14.6 |
| methanol | CO/C(O)=C/C(OC)SC | 25.4 | 7.6 |
| furan | COC1=C[C@H](SC)[C@@H]2OC=C[C@@H]2O1 | 33.0 | 11.7 |
| nitric acid | COC(=O)[C@H]1ON(O)O[C@@H]1SC | 33.7 | -1.1 |
| hydrogen peroxide | COC(O)(/C=C/SC)OO | 38.6 | 4.5 |
| hydrazine | COC(=O)CC(NN)SC | 39.1 | -20.1 |
| methylamine | CNC(O)(/C=C/SC)OC | 39.9 | 5.6 |
| silane | COC(/C=C/SC)O[SiH3] | 42.4 | -21.0 |
| phosphine | COC(=O)CC(P)SC | 42.5 | -20.7 |